Calculated relative energies of isomers, kJ/mol (gas phase, no zero-point energy; best shapes found; ±3 kJ/mol)

isomer,energy
CCSC(=N)C(C)=C=O,0
CCSC(=C=C=O)NC,50
CCSC(=N)C#COC,181
CCSC(N)=C=C1CO1,224

isomer,energy
CC#CPCC(C)C,0
CC1=P(CC(C)C)=C1,15
CC#CCPC(C)C,19
C[C@H]1C[PH]#C[C@@H](C)C1,131